Lowest calculated barriers found (gas phase, no zero-point energy; relative to separate molecules; ±2 kcal/mol)

CC([SiH3])C#N.NC(Cl)SN=S
  CC([SiH3])=C=NSNSC(N)Cl   barrier 25.2 kcal/mol, reaction energy -2.7 kcal/mol
  C[C@H](C#N)[SiH2]N(S)S[C@@H](N)Cl   barrier 37.4 kcal/mol, reaction energy -49.8 kcal/mol